Easiest reactions found, calculated (electronic energies, gas phase; reactants and products apart; closed-shell steps only; from a machine-learned potential, ±0.7 kcal/mol)

Start: C=CO/C(C)=C(/C)NC

| product | barrier (kcal/mol) | reaction energy (kcal/mol) |
|---|---|---|
| C=C=C(C)NC.CC=O | 65.0 | 20.5 |

Start: C=CB(C)CC(=S)SCC

| product | barrier (kcal/mol) | reaction energy (kcal/mol) |
|---|---|---|
| C=CB(C)/C=C(\S)SCC | 46.7 | 9.3 |
| CCSC1=CB(C)C(C)S1 | 48.5 | -18.9 |
| C=C.C=CB(C)CC(=S)S | 51.0 | 29.4 |
| CB1CCC(C)SC(=S)C1 | 87.2 | -14.7 |
| C=CB(C)CC=S.CC=S | 108.4 | 34.2 |

Start: CCPC(=O)Br.CPC(N)=O

| product | barrier (kcal/mol) | reaction energy (kcal/mol) |
|---|---|---|
| CCPC(O)(Br)OC(=N)PC | 21.8 | 13.0 |
| CPC(N)(O)CCPC(=O)Br | 74.1 | 3.6 |